Lowest calculated barriers found (gas phase, electronic energies; products apart; closed-shell steps only; machine-learned potential, ±2 kJ/mol)

{"reactant": "CC(C)(O)C(=S)Br", "reactions_kj_mol": [{"product": "C[C@@]1(Br)S[C@]1(C)O", "barrier": 185, "reaction_energy": 0}, {"product": "Br.CC1(C)OC1=S", "barrier": 191, "reaction_energy": 107, "type": "loss of hydrogen bromide"}, {"product": "Br.CC(C)=O.[C-]#[S+]", "barrier": 208, "reaction_energy": 197}, {"product": "CC1(C)OC1(S)Br", "barrier": 223, "reaction_energy": 68}, {"product": "CC1(C)SC1(O)Br", "barrier": 243, "reaction_energy": 11}, {"product": "CC(C)=C(Br)SO", "barrier": 291, "reaction_energy": 65, "type": "[1,3] shift of a group"}, {"product": "C=C(C)C(=S)Br.O", "barrier": 309, "reaction_energy": 57, "type": "loss of water"}, {"product": "C.CC(=O)C(=S)Br", "barrier": 393, "reaction_energy": 56, "type": "loss of methane"}]}
{"reactant": "OCC1(NF)NSSO1", "reactions_kj_mol": [{"product": "N=C(CO)NF.O=S=S", "barrier": 72, "reaction_energy": 4, "type": "retro-[3+2] cycloaddition"}, {"product": "C=O.F.N=C1NSSO1", "barrier": 225, "reaction_energy": -71}, {"product": "NSSO/C(CO)=N/F", "barrier": 252, "reaction_energy": -20}]}
{"reactant": "CCC(C)CN(C)O", "reactions_kj_mol": [{"product": "CCC(C)/C=N/C.O", "barrier": 250, "reaction_energy": -104, "type": "loss of water"}, {"product": "C=NCC(C)CC.O", "barrier": 255, "reaction_energy": -88, "type": "loss of water"}, {"product": "C.CCC(C)CN=O", "barrier": 450, "reaction_energy": 77, "type": "loss of methane"}]}
{"reactant": "C=C(C#CC)C(Cl)NO", "reactions_kj_mol": [{"product": "C=C(C#CC)/C=N/O.Cl", "barrier": 140, "reaction_energy": 13, "type": "loss of hydrogen chloride"}, {"product": "C=C(C#CC)C(Cl)[NH2+][O-]", "barrier": 222, "reaction_energy": 95, "type": "[1,2] hydrogen shift"}, {"product": "C=C(C#CC)C(=N)Cl.O", "barrier": 261, "reaction_energy": -125, "type": "loss of water"}, {"product": "C=C1/C(=C\\C)ONC1Cl", "barrier": 283, "reaction_energy": -86}, {"product": "CC1=C=C(C)C(Cl)NO1", "barrier": 320, "reaction_energy": 48}]}